Computed reactions and their energies (gas phase, no zero-point energy; relative to separate molecules; products apart, ions in contact; closed-shell steps only)

reaction, reaction energy (kcal/mol)
C#CC/C=C/C=[O+]\C(C)=O -> C=C=C/C=C/C=[O+]\C(C)=O | -15.8 ± 0.4
C#CC/C=C/C=[O+]\C(C)=O -> C#CCCC1C=[O+]C(=C)O1 | 22.8 ± 0.4
CC(O)/C(CN)=N\CCCO -> C[C@@H](O)[C@@]1(CN)NCCCO1 | -9.8 ± 0.8
CC(O)/C(CN)=N\CCCO -> C=CC/N=C(/CN)C(C)O.O | 13.6 ± 0.8
CC(O)/C(CN)=N\CCCO -> C=O.CC/N=C(/CN)C(C)O | 18.2 ± 0.8
C#CCc1nccc(C(N)=O)n1 -> C#CCc1nccc(C(=N)O)n1 | 13.4 ± 0.8
C#CCc1nccc(C(N)=O)n1 -> NC(=O)C1=N[C@@]23CC2=C[C@@H]1C=N3 | 45.1 ± 0.8
C#CCc1nccc(C(N)=O)n1 -> C#C/C=C1/N=C(C(N)=O)C=CN1 | 11.7 ± 0.8
C=C1CN=C1F.C=CN=C=CC -> C=C/N=C1\C[C@@]2(CN=C2F)[C@H]1C | -34.4 ± 0.8
C=C1CNCCS1 -> C=CNCC(C)=S | 10.4 ± 0.5
C=C1CNCCS1 -> C1CS[C@@H]2C[C@@H]2N1 | 11.7 ± 0.5
C=C1CNCCS1 -> C=C1CNC(C)S1 | -4.8 ± 0.5
C=C1CNCCS1 -> C=C=CNCCS | 30.7 ± 0.5
C=C1CNCCS1 -> C=NCC(=C)SC | 17.9 ± 0.5
C/C=C1\CN=C[C@@H](C)[C@H]1C -> C/C=C1\[CH-][NH+]=C[C@@H](C)[C@H]1C | 21.4 ± 0.7
C=C1C(SC)CN1OC(=O)F -> CSC1CN=C1COC(=O)F | -35.3 ± 0.8
C=C1C(SC)CN1OC(=O)F -> C=C1N=CC1SC.O=C(O)F | -20.4 ± 0.8
C=C1C(SC)CN1OC(=O)F -> C=NC(=C)/C=[S+]/C.O=C([O-])F | 14.2 ± 0.8
C=C1C(SC)CN1OC(=O)F -> C=S.CC1=CCN1OC(=O)F | 27.8 ± 0.8
NCc1ncccn1 -> C1=CNC2(CN2)N=C1 | 36.6 ± 0.6
NCc1ncccn1 -> N/C=C1\N=CC=CN1 | 21.9 ± 0.6
NCc1ncccn1 -> C1=NC2(CN2)N=CC1 | 40.2 ± 0.6
NCc1ncccn1 -> C=C1N=CC(N)C=N1 | 28.4 ± 0.6